Calculated reactions, lowest barriers found (electronic energies, gas phase; reactants and products apart; machine-learned potential, ±2 kJ/mol)

CC(O)/C(O)=C\N

| product | reaction energy (kJ/mol) | barrier (kJ/mol) | kind |
|---|---|---|---|
| C/C=C(\O)C=N.O | 26 | 170 | loss of water |
| C/C(O)=C(/O)C=N.[H][H] | 70 | 252 | loss of hydrogen |
| C.N=C/C(O)=C/O | 42 | 272 | loss of methane |
| C.N/C=C(/O)C=O | 19 | 356 | loss of methane |


CSC1=CN(C)O1.OC1=CSCC1

| product | reaction energy (kJ/mol) | barrier (kJ/mol) | kind |
|---|---|---|---|
| CSC1=CN(C)O1.O=C1CCSC1 | -46 | 121 | hydrogen shift, carried by another molecule |